Calculated reactions (electronic energies, gas phase; products apart)

CN1CO[C@:1]2([CH3:2])[O:3][C@H:4]12>>CN1CO[C:1](=[O:3])[CH:4]1[CH3:2]
broken C1-C2, O3-C4; formed C2-C4
energy change -133 ± 2 kJ/mol, barrier 148 ± 2 kJ/mol

CN1CO[C@@:1]2([CH3:2])[C@@H]1[O:3]2>>CN1CO[C:1](=[CH2:2])C1[OH:3]
broken C1-O3, C2-H4; formed O3-H4
energy change -27 ± 2 kJ/mol, barrier 198 ± 3 kJ/mol

C[N:1]1CO[C@:2]2(C)[O:3][C@H:4]12>>C[N:1]1CO[C:2]1(C)[CH:4]=[O:3]
broken N1-C4, C2-O3; formed N1-C2
energy change +35 ± 2 kJ/mol, barrier 215 ± 3 kJ/mol

C[C@]12OC[N:1](C)[C@H:2]1O2>>CC12OC[NH+:1](C)[C-:2]1O2
broken C2-H3; formed N1-H3
energy change +205 ± 2 kJ/mol, barrier 343 ± 2 kJ/mol

* * *

CCN1C(=O)O[CH:2]([OH:3])[O:1]1>>CCN(C(=O)O[CH:2]=[O:3])[OH:1]
broken O1-C2, O3-H4; formed O1-H4
energy change +17 ± 3 kJ/mol, barrier 186 ± 3 kJ/mol

CCN1O[CH:1]([OH:2])[O:3]C1=O>>CCN(O[CH:1]=[O:2])C(=O)[OH:3]
broken C1-O3, O2-H4; formed O3-H4
energy change -18 ± 3 kJ/mol, barrier 197 ± 3 kJ/mol

OC1OC(=[O:4])[N:3]([CH2:2][CH3:1])O1>>OC1OC([OH:4])=[N:3]O1.[CH2:1]=[CH2:2]
broken C1-H5, C2-N3; formed O4-H5
energy change +154 ± 3 kJ/mol, barrier 248 ± 3 kJ/mol

C[CH2:1][N:2]1C(=O)OC(O)[O:3]1>>C/[CH:1]=[N:2]\C(=O)OC(O)[OH:3]
broken C1-H4, N2-O3; formed O3-H4
energy change -113 ± 3 kJ/mol, barrier 277 ± 3 kJ/mol

C[CH2:1][N:2]1C(=O)OC(O)[O:3]1>>C/[CH:1]=[N:2]/C(=O)OC(O)[OH:3]
broken C1-H4, N2-O3; formed O3-H4
energy change -117 ± 3 kJ/mol, barrier 279 ± 3 kJ/mol

* * *

C[C@@H]1CC(=[NH:1])[C@@:2]12[C@H](C)[SiH2:3]2>>C[C@@H]1CC2=[C:2]1[C@H](C)[SiH2:3][NH:1]2
broken C2-Si3; formed N1-Si3
energy change -118 ± 3 kJ/mol, barrier 109 ± 3 kJ/mol

C[C@H]1[C@@:3]2(C(=N)[CH2:2][C@H:1]2C)[SiH2:4]1>>CC1/[C:3](=[CH:1]\C)C(=N)[CH2:2][SiH2:4]1
broken C1-C2, C3-Si4; formed C2-Si4
energy change -143 ± 3 kJ/mol, barrier 232 ± 9 kJ/mol

C[C@@H]1[SiH2][C@@:4]12[C@H:1](C)[CH2:2][C:3]2=N>>CC1[SiH2][C:4]1=[C:3]=N.C[CH:1]=[CH2:2]
broken C1-C4, C2-C3
energy change +135 ± 3 kJ/mol, barrier 276 ± 3 kJ/mol

C[C@@H]1[SiH2][C@@]12[C@H](C)[CH2:1][C:2]2=[NH:3]>>CC([C@]1([C:2]#[N:3])[SiH2][C@H]1C)[CH3:1]
broken C1-C2, N3-H4; formed C1-H4
energy change -92 ± 3 kJ/mol, barrier 349 ± 3 kJ/mol

C[C@@H]1[SiH2][C@]12C(=[NH:2])[CH2:1][C@H]2C>>C[C@@H]1[SiH2][C@]12C([NH2:2])=[CH:1][C@H]2C
broken C1-H3; formed N2-H3
energy change +37 ± 3 kJ/mol, barrier 356 ± 3 kJ/mol